Calculated reactions, lowest barriers found (electronic energies, gas phase; reactants and products apart; machine-learned potential)

From CS.CS(=O)(=O)OCCl
→ CSS(C)(=O)(O)OCCl: Ea = 1.99 ± 0.03 eV   reaction energy +1.85 ± 0.03 eV
→ CSS(C)(=O)=O.OCCl: Ea = 2.67 ± 0.03 eV   reaction energy +0.08 ± 0.03 eV
→ CS(=O)(=O)O.CSCCl: Ea = 2.77 ± 0.03 eV   reaction energy -0.37 ± 0.03 eV
→ CS(=O)(O)(CS)OCCl: Ea = 3.53 ± 0.03 eV   reaction energy +2.27 ± 0.03 eV
→ CS(=O)OCCl.C[SH]=O: Ea = 3.57 ± 0.09 eV   reaction energy +1.62 ± 0.03 eV